Computed reactant, transition state and product (gas phase, no zero-point energy; ±3 kJ/mol)

C/C(CNN)=[O+]\[BH-]1CN=C(Cl)C1 → C/C(=C/N[NH3+])O[BH-]1CN=C(Cl)C1 ([1,3] hydrogen shift)

Start (Å)
C -0.58 1.23 -1.20
C -0.40 0.94 0.24
O -0.03 -0.15 0.70
C -0.72 2.03 1.24
N -0.44 1.73 2.61
N 0.98 1.57 2.78
H 0.32 0.97 -1.77
H -0.82 2.28 -1.35
H -1.39 0.62 -1.60
H -1.78 2.27 1.11
H -0.15 2.92 0.94
H -0.93 0.88 2.88
H 1.25 0.60 2.65
H 1.20 1.84 3.73
Cl -1.37 -1.93 -3.64
C -0.30 -1.76 -2.28
N 0.87 -1.31 -2.45
C 1.55 -1.27 -1.13
B 0.43 -1.56 -0.00
C -0.79 -2.12 -0.91
H 2.32 -2.05 -1.14
H 2.10 -0.32 -1.05
H 0.75 -2.18 0.98
H -1.79 -1.74 -0.73
H -0.87 -3.21 -0.84

Saddle point (Å), 169 kJ/mol above the start
C -0.79 1.21 -1.15
C -0.55 0.94 0.29
O -0.11 -0.17 0.73
C -0.72 1.97 1.24
N -0.57 1.61 2.64
N 0.89 1.55 2.68
H 0.09 0.99 -1.75
H -1.09 2.25 -1.29
H -1.59 0.56 -1.51
H -1.35 2.82 1.01
H 0.70 2.15 1.53
H -0.91 0.67 2.81
H 1.24 0.60 2.53
H 1.27 1.96 3.52
Cl -1.33 -1.99 -3.68
C -0.28 -1.75 -2.31
N 0.86 -1.23 -2.48
C 1.52 -1.13 -1.15
B 0.40 -1.49 -0.01
C -0.77 -2.13 -0.94
H 2.34 -1.85 -1.15
H 2.00 -0.14 -1.08
H 0.78 -2.14 0.92
H -1.79 -1.78 -0.77
H -0.81 -3.22 -0.86

Product (Å), 58 kJ/mol from the start
C -1.38 1.14 -1.09
C -0.85 1.02 0.29
O -0.57 -0.20 0.79
C -0.65 2.09 1.09
N -0.08 1.95 2.41
N 0.98 0.95 2.33
H -0.64 0.84 -1.83
H -1.69 2.16 -1.30
H -2.24 0.47 -1.21
H -0.89 3.10 0.80
H 1.74 1.36 1.79
H -0.76 1.53 3.03
H 0.55 0.13 1.80
H 1.31 0.72 3.26
Cl -0.75 -2.35 -3.70
C 0.02 -1.76 -2.24
N 0.96 -0.92 -2.33
C 1.42 -0.60 -0.95
B 0.35 -1.27 0.09
C -0.47 -2.25 -0.91
H 2.43 -1.01 -0.86
H 1.55 0.49 -0.90
H 0.87 -1.80 1.06
H -1.56 -2.19 -0.85
H -0.22 -3.31 -0.80

Bond lengths, start to saddle to product (Å; atoms in order): C4–H11 1.09, 1.46, 2.60; N6–H11 2.55, 1.31, 1.02


CC1(CN)OCCO1 → C=C(CN)OCCO

Start (Å)
C 1.71 1.03 -0.08
O 0.42 1.04 -0.65
C -0.16 -0.23 -0.42
C -0.13 -1.07 -1.67
O 0.64 -0.88 0.57
C 1.54 0.09 1.10
C -1.58 -0.03 0.10
N -1.56 0.51 1.45
H 2.45 0.64 -0.79
H 1.98 2.05 0.20
H 0.89 -1.10 -2.06
H -0.79 -0.65 -2.43
H -0.44 -2.09 -1.45
H 2.45 -0.42 1.39
H 1.09 0.61 1.94
H -2.11 -0.98 0.02
H -2.07 0.69 -0.56
H -2.47 0.87 1.70
H -1.34 -0.22 2.11

Saddle point (Å), 269 kJ/mol above the start
C 1.78 0.66 0.02
O 0.46 1.14 -0.30
C -0.37 0.19 -0.69
C 0.02 -0.89 -1.53
O 0.46 -1.13 0.94
C 1.57 -0.33 1.18
C -1.79 0.39 -0.26
N -1.86 0.78 1.13
H 2.24 0.20 -0.85
H 2.35 1.54 0.31
H 0.89 -0.74 -2.16
H -0.80 -1.42 -1.99
H 0.39 -1.43 -0.43
H 2.50 -0.90 1.29
H 1.42 0.24 2.11
H -2.32 -0.54 -0.52
H -2.20 1.18 -0.89
H -2.82 0.83 1.43
H -1.39 0.06 1.67

Product (Å), 84 kJ/mol from the start
C 1.72 0.59 0.03
O 0.44 1.09 -0.29
C -0.45 0.24 -0.89
C -0.14 -0.73 -1.76
O 0.80 -1.21 1.41
C 1.71 -0.12 1.36
C -1.85 0.54 -0.48
N -1.98 0.44 0.98
H 2.11 -0.06 -0.76
H 2.38 1.46 0.09
H 0.87 -0.94 -2.09
H -0.93 -1.33 -2.17
H 0.84 -1.68 0.57
H 2.73 -0.44 1.60
H 1.38 0.57 2.14
H -2.51 -0.13 -1.03
H -2.09 1.56 -0.77
H -2.96 0.42 1.24
H -1.55 -0.41 1.31

Bond lengths, start to saddle to product (Å; atoms in order): C3–O5 1.43, 2.25, 2.99; C4–H13 1.09, 1.27, 2.69; O5–H13 2.60, 1.40, 0.96